Computed reactions, easiest found (electronic energies, gas phase; products apart; machine-learned potential)

**C=CC(OC/C=C\S(C)=O)C(=C)C**

| product | reaction energy (kcal/mol) | barrier (kcal/mol) |
|---|---|---|
| C=CC(O/C=C/[CH-][S+](C)O)C(=C)C | 17.0 ± 0.9 | 41.4 ± 0.9 |
| C=C(C)/C=C\C.CS(=O)/C=C\C=O | 1.9 ± 0.9 | 49.7 ± 0.9 |
| C=CC(OC/C=C\[S+]([CH2-])O)C(=C)C | 28.8 ± 0.9 | 50.0 ± 0.9 |
| C=CCOC(C=C)C(=C)C.C=S=O | 14.2 ± 0.9 | 80.3 ± 2.2 |